Calculated reactions, lowest barriers found (gas phase, no zero-point energy; relative to the pair in contact; products in contact; closed-shell steps only; machine-learned potential)

**C=C(C)C#N.[CH2-]C#N**
→ C=C([CH2-])C#N.CC#N: reaction energy 4 ± 3 kJ/mol   activation energy 60 ± 2 kJ/mol  (hydrogen transfer between molecules)
→ CC#N.[CH-]=C(C)C#N: reaction energy 52 ± 2 kJ/mol   activation energy 71 ± 2 kJ/mol  (hydrogen transfer between molecules)
→ C#C[N-]CC(C)C#N: reaction energy 60 ± 2 kJ/mol   activation energy 182 ± 2 kJ/mol  (addition)


**C=C(C)C=O.[CH2-]C#N**
→ C/C(=C\[O-])CCC#N: reaction energy -98 ± 2 kJ/mol   activation energy 10 ± 2 kJ/mol  (addition)
→ C/C(=C/[O-])CCC#N: reaction energy -110 ± 2 kJ/mol   activation energy 22 ± 2 kJ/mol  (addition)
→ C=C([CH2-])C=O.CC#N: reaction energy 18 ± 2 kJ/mol   activation energy 69 ± 2 kJ/mol  (hydrogen transfer between molecules)
→ CC#N.[CH-]=C(C)C=O: reaction energy 56 ± 2 kJ/mol   activation energy 78 ± 2 kJ/mol  (hydrogen transfer between molecules)
→ C=C(C)[C-]=O.CC#N: reaction energy 63 ± 2 kJ/mol   activation energy 95 ± 2 kJ/mol  (hydrogen transfer between molecules)
→ C=C=C[O-].CCC#N: reaction energy 26 ± 2 kJ/mol   activation energy 234 ± 2 kJ/mol  (substitution at carbon)


**C=C(C)c1ccccc1.[CH2-]C#N**
→ C[C-](CCC#N)c1ccccc1: reaction energy -41 ± 4 kJ/mol   activation energy 47 ± 4 kJ/mol  (addition)
→ [CH2-]C(C)(CC#N)c1ccccc1: reaction energy 54 ± 4 kJ/mol   activation energy 75 ± 4 kJ/mol  (addition)
→ C=C([CH2-])c1ccccc1.CC#N: reaction energy 30 ± 4 kJ/mol   activation energy 82 ± 4 kJ/mol  (hydrogen transfer between molecules)


**C/C=C\C1CO1.[CH2-]C#N**
→ C/C=C\C([O-])CCC#N: reaction energy -161 ± 3 kJ/mol   activation energy 49 ± 3 kJ/mol
→ C/C=C\[C-]1CO1.CC#N: reaction energy 61 ± 3 kJ/mol   activation energy 85 ± 3 kJ/mol  (hydrogen transfer between molecules)
→ C[CH-][C@@H](CC#N)[C@H]1CO1: reaction energy 47 ± 3 kJ/mol   activation energy 87 ± 3 kJ/mol  (addition)
→ C/C=[C-]\C1CO1.CC#N: reaction energy 80 ± 3 kJ/mol   activation energy 101 ± 3 kJ/mol  (hydrogen transfer between molecules)


**C/C=C/C(F)F.[CH2-]C#N**
→ CC(/C=C/F)CC#N.[F-]: reaction energy -106 ± 3 kJ/mol   activation energy 41 ± 3 kJ/mol
→ CC#N.[CH2-]/C=C/C(F)F: reaction energy 1 ± 3 kJ/mol   activation energy 78 ± 3 kJ/mol  (hydrogen transfer between molecules)
→ C[CH-]C(CC#N)C(F)F: reaction energy 55 ± 3 kJ/mol   activation energy 79 ± 3 kJ/mol  (addition)
→ C/C=[C-]/C(F)F.CC#N: reaction energy 62 ± 3 kJ/mol   activation energy 87 ± 3 kJ/mol  (hydrogen transfer between molecules)
→ C/C=C/[C-](F)F.CC#N: reaction energy 78 ± 3 kJ/mol   activation energy 94 ± 3 kJ/mol  (hydrogen transfer between molecules)
→ C/[C-]=C/C(F)F.CC#N: reaction energy 68 ± 3 kJ/mol   activation energy 110 ± 3 kJ/mol  (hydrogen transfer between molecules)


**C=CCC(=C)C.[CH2-]C#N**
→ C=C(C)C[CH-]CCC#N: reaction energy 28 ± 3 kJ/mol   activation energy 56 ± 3 kJ/mol  (addition)
→ C=C(C)CC([CH2-])CC#N: reaction energy 33 ± 3 kJ/mol   activation energy 58 ± 3 kJ/mol  (addition)


**C/C=C\c1ccncc1.O=P([O-])(O)O**
→ CCC(OP(=O)([O-])O)c1ccncc1: reaction energy -36 ± 4 kJ/mol   activation energy 266 ± 4 kJ/mol  (addition)


**C=C(C)C1CO1.O=P([O-])(O)O**
→ CC(C)(OP(=O)([O-])O)C1CO1: reaction energy -31 ± 3 kJ/mol   activation energy 145 ± 3 kJ/mol  (addition)
→ C/C(CP([O-])(O)(O)O)=C1/CO1: reaction energy 197 ± 3 kJ/mol   activation energy 281 ± 3 kJ/mol  (addition)


**C=C(C)/C=C/C.[F-]**
→ C=C[CH-]C(=C)C.F: reaction energy 11 ± 2 kJ/mol   activation energy 16 ± 2 kJ/mol  (hydrogen transfer between molecules)
→ [CH2-]/C(C)=C\C(C)F: reaction energy 50 ± 2 kJ/mol   activation energy 54 ± 2 kJ/mol  (addition)
→ C=[C-]/C=C/C.CF: reaction energy 223 ± 2 kJ/mol   activation energy 263 ± 2 kJ/mol  (substitution at carbon)
→ C/C=C/F.C=[C-]C: reaction energy 239 ± 2 kJ/mol   activation energy 290 ± 2 kJ/mol  (substitution at carbon)


**C=C(C)c1ccc(C#N)cc1.[F-]**
→ C[C-](CF)c1ccc(C#N)cc1: reaction energy 23 ± 4 kJ/mol   activation energy 54 ± 4 kJ/mol  (addition)
→ C=C(C)F.N#Cc1cc[c-]cc1: reaction energy 213 ± 4 kJ/mol   activation energy 248 ± 4 kJ/mol  (substitution at carbon)
→ C#CC.N#Cc1ccccc1.[F-]: reaction energy 141 ± 4 kJ/mol   activation energy 345 ± 4 kJ/mol


**C/C=C\C(=O)OC.[F-]**
→ C=C/C=C(\[O-])OC.F: reaction energy -24 ± 2 kJ/mol   activation energy 13 ± 2 kJ/mol  (hydrogen transfer between molecules)
→ C=CC#C[O-].CO.F: reaction energy 62 ± 2 kJ/mol   activation energy 223 ± 2 kJ/mol  (loss of hydrogen fluoride)
→ C/C=C\C(=O)[O-].CF: reaction energy -48 ± 2 kJ/mol   activation energy 240 ± 2 kJ/mol  (substitution at carbon)
→ C#CC.CO[C-]=O.F: reaction energy 226 ± 2 kJ/mol   activation energy 269 ± 2 kJ/mol  (loss of hydrogen fluoride)


**C/C=C/C(=O)OC.[F-]**
→ CO/C([O-])=C/C(C)F: reaction energy -13 ± 2 kJ/mol   activation energy 21 ± 2 kJ/mol  (addition)